Calculated reactions (gas phase, electronic energies; closed-shell steps only; ±0.5 kcal/mol)

reaction, barrier (kcal/mol)
CCC(C)(C=O)OC>>C=O.CC/C(C)=C\O  56
CCC(C)(C=O)OC>>C=C.CO/C(C)=C/O  61
CCC(C)(C=O)OC>>C=C(C=O)CC.CO  66
CCC(C)(C=O)OC>>C/C=C(/C)OC.C=O  74
CCC(C)(C=O)OC>>CCC(C)=C=O.CO  80
C=C=C(C)C(C)CC(C)(C)C>>C=CCC(C)(C)C.CC#CC  57
C=C=C(C)C(C)CC(C)(C)C>>C/C=C\C(C)(C)C.CC#CC  61
C=C=C(C)C(C)CC(C)(C)C>>CC1=C(C)C(C)CC(C)(C)C1  90
CCC(C)(CBr)SC(C)C>>C=C(CC)CBr.CC(C)S  63
CCC(C)(CBr)SC(C)C>>C=CC.CCC(C)(S)CBr  66
CCC(C)(CBr)SC(C)C>>CC(C)S.CC/C(C)=C/Br  70
CCC(C)(CBr)SC(C)C>>CCCSC(C)(CC)CBr  96
CNSC>>C=S.CN  53